Calculated relative energies of isomers, kJ/mol (gas phase, no zero-point energy; best shapes found)

CC/C(C)=C(/CCl)C(C)=O < CC1=C(CCl)C(C)OCC1 < C=C/C(C)=C(/CCl)C(C)O < C=C/C(CCl)=C(/C)CCO
0, 8 ± 3, 63 ± 3, 68 ± 3

C[C@H]1N=CN(C)C[C@@H]1CF < C=CC(CF)CN(C)C=N < C=N[C@H](C)[C@H](/C=N/C)CF < C/C=N\CN(C)C/C=C\F
0, 70 ± 3, 94 ± 3, 150 ± 3

C#CC/C=C(/C)N < C=C1CC1C(C)=N < C/C(N)=C/C1C=C1
0, 7 ± 2, 85 ± 2

CN(Br)C(=O)CN(O)C(=O)F < C=NC(=O)CN(O)C(O)(F)Br < CN1OC(F)(Br)N(O)CC1=O < CC(=O)N(C)OC(F)(Br)N=O < CN1OC(F)(Br)N(O)C=C1O < CN1O[C@](F)(Br)N2C[C@@]1(O)O2
0, 29 ± 3, 129 ± 3, 214 ± 3, 227 ± 3, 236 ± 3

CC1C=CN=C1Cl < CC1=C[C]NC1Cl ≈ CC1=C(Cl)N[C]C1 < CC1[C]NC(Cl)=C1 < C#CN/C(Cl)=C/C < CC1C=[C-][NH+]=C1Cl
0, 143 ± 2, 143 ± 2, 157 ± 2, 176 ± 2, 235 ± 2

FC1C=CCC1 < C=C(F)/C=C\C < C/C=C\C=C\F < C=C/C=C/CF < C=CC/C=C/F < C=C[C@H]1C[C@@H]1F
0, 61 ± 2, 65 ± 2, 71 ± 2, 88 ± 2, 116 ± 2

O=C1C=C[C@H]2C=C[C@@]12O < O=C=C/C=C/CC=C=O < O=C=C/C=C\CC=C=O < O=C=C=CC1CCC1=O < C=C/C(O)=C\C=C=C=O < O=C=C=CCCC=C=O < C#CC(=O)C1CC=C1O < O=C=C=CC1CC=C1O
0, 26 ± 2, 28 ± 2, 79 ± 2, 83 ± 2, 95 ± 2, 135 ± 2, 140 ± 2

C=C[SiH](C)S/C(Cl)=C(/C)OC < CO[C@](C)(C(=S)Cl)[C@@H]1C[Si@H]1C < COC(C)(C/C=[SiH]/C)C(=S)Cl
0, 112 ± 3, 159 ± 3

C[C@H](C#N)[C@H](C)NC=S < C[C@H]1NCS[C@]1(C)C#N < CC1=C=NSCNC1C < C=NC(C)C(C)=C=NS < CC#CNSC/N=C\C
0, 14 ± 3, 215 ± 3, 227 ± 3, 277 ± 3

C/C=C/CC=C(C)C < C/C=C\CC=C(C)C < C=C[C@H]1C[C@H]1C(C)C
0, 5 ± 1, 36 ± 1